Reactions found by calculation (electronic energies, gas phase; relative to separate molecules; from a machine-learned potential, ±0.8 kcal/mol)

C1N[C:2](=[S:1])SS1.N[NH:3]C(O)CF>>N[N:3]([C@H](O)CF)[C@@:2]1([SH:1])NCSS1
broken N3-H4; formed S1-H4, C2-N3
ΔE = 1.0 kcal/mol, Ea = 31.7 kcal/mol

NNC(CF)[OH:3].S=[C:1]1NCS[S:2]1>>NNC(CF)[O:3][C:1](=S)NCS[SH:2]
broken C1-S2, O3-H4; formed C1-O3, S2-H4
ΔE = -9.9 kcal/mol, Ea = 49.8 kcal/mol